Isomers, calculated energies in kJ/mol (gas phase, no zero-point energy; best shapes found; machine-learned potential, ±2 kJ/mol)

| isomer | energy |
|---|---|
| FCOC1CCBO1 | 0 |
| FCO[BH-]1CCC=[O+]1 | 24 |
| OBC/C=C/OCF | 58 |
| FCOC1=[O+][BH2-]CC1 | 118 |